Computed reactions and their energies (gas phase, no zero-point energy; reactants and products apart; closed-shell steps only)

# O[C@H]1CO[C@@H]2NO[C@]12O
  O=C1[C@@H](O)CO[C@@H]1NO   energy change -7.9 ± 0.6 kcal/mol
  O=N[C@H]1OC[C@H](O)C1=O.[H][H]   energy change 35.0 ± 0.6 kcal/mol
  N=C1OCC(O)C1(O)O   energy change -57.5 ± 0.6 kcal/mol

# C=CC1C=C1N.O=C1[C@]23C=C[C@]12O3
  C=C[C@H]1C(=[NH2+])[C@H]1[C@@]12C=CC(=C1[O-])O2   energy change -22.9 ± 2.3 kcal/mol
  C=C[C@H]1C(=N)[C@@H]1[C@@]1(O)[C@@]23C=C[C@]21O3   energy change -29.1 ± 0.9 kcal/mol
  C=CC1=C(N)[C@H]1O[C@H]1[C@]23C=C[C@]12O3   energy change -16.4 ± 0.9 kcal/mol
  C=C[C@H]1C=C1N[C@]1(O)[C@]23C=C[C@]12O3   energy change -13.8 ± 0.9 kcal/mol
  C=C[C@H]1C=C1N[C@H]1C=C2O[C@@H]1C2=O   energy change -19.8 ± 1.0 kcal/mol

# OCC[C@H]1S[C@H]1O
  O=CC(S)CCO   energy change -6.6 ± 0.5 kcal/mol

# C=C1CCSC1(C)N=O
  CC1=C(CN=O)CCS1   energy change -1.5 ± 0.6 kcal/mol
  C=C1CCSC1=C.N=O   energy change 27.1 ± 0.6 kcal/mol

# CC/C(C)=C(\C)C(C)(N)O
  CC/C(C)=C(\C)C(C)=N.O   energy change 6.8 ± 0.7 kcal/mol
  C.CC/C(C)=C(\C)C(N)=O   energy change -9.1 ± 0.7 kcal/mol
  C.C=C(C)C(=C)C(C)(N)O   energy change 17.2 ± 0.7 kcal/mol
  CC[C@H](C)[C@]1(C)N[C@@]1(C)O   energy change 7.3 ± 0.7 kcal/mol

# CCC(O)(Cl)C#CN
  CCC(=O)C#CN.Cl   energy change 3.7 ± 0.6 kcal/mol
  CCC(=O)C(Cl)[C]N   energy change 0.6 ± 0.6 kcal/mol
  CCC(Cl)=C=C=N.O   energy change 13.6 ± 0.6 kcal/mol